Computed reactions and their energies (gas phase, electronic energies; products apart; from a machine-learned potential, ±3 kJ/mol)

CC(/[C:2](N)=[C:1](/C)CC=S)[SH:3] → C[C@@H]1[C@:2](N)([C@H:1](C)CC=S)[S:3]1 (rearrangement): broken S3–H4; formed C1–H4, C2–S3; ΔE = -12 kJ/mol

CC(S)/[C:4](N)=C(\C[CH:2]=[S:3])[CH3:1] → C[C@@H](S)[C@@:4]1(N)C(=[CH2:1])C[CH2:2][S:3]1 (rearrangement): broken C1–H5; formed C2–H5, S3–C4; ΔE = -65 kJ/mol

C/C(CC=S)=C(\N)[CH:1]([CH3:2])[SH:3] → C/C(CC=S)=C(\N)[CH:1]=[CH2:2].[SH2:3] (loss of hydrogen sulfide): broken C1–S3, C2–H4; formed S3–H4; ΔE = 83 kJ/mol


C[C:1]1(/N=[CH:2]\Cl)[CH2:3][O:4]1 → C/[C:1](=N/[CH2:2]Cl)[CH:3]=[O:4] (rearrangement): broken C1–O4, C3–H5; formed C2–H5; ΔE = -53 kJ/mol

Cl/C=N\[C:2]1([CH3:1])C[O:3]1 → Cl/C=N\[C:2](C[OH:3])=[CH2:1] (rearrangement): broken C1–H4, C2–O3; formed O3–H4; ΔE = -29 kJ/mol


C=[N:1]C1P[CH2:2]C(=O)C1=O → C=[NH+:1]C1P[CH:2]=C([O-])C1=O ([1,4] hydrogen shift): broken C2–H3; formed N1–H3; ΔE = 152 kJ/mol

O=C1CP[CH:3]([N:2]=[CH2:1])C1=[O:4] → O=C1CP[CH:3]=C1[OH:4].[CH:1]#[N:2] (loss of hydrogen cyanide): broken C1–H5, N2–C3; formed O4–H5; ΔE = -22 kJ/mol

C=N[CH:1]1[PH:2]CC(=O)[C:3]1=O → C=N/[CH:1]=[P:2]/CC(=O)[CH:3]=O (rearrangement): broken C1–C3, P2–H4; formed C3–H4; ΔE = 70 kJ/mol

O=C1CP[CH:2](N=[CH2:1])[C:3]1=[O:4] → O=C1CP[C:2]2=N[CH2:1][O:4][CH:3]12 (rearrangement): broken C2–H5; formed C1–O4, C3–H5; ΔE = -14 kJ/mol

C=NC1C(=O)[C:3](=O)[CH2:2][PH:1]1 → C=NC(C(=O)[CH:3]=O)[P:1]=[CH2:2] (rearrangement): broken P1–H4, C2–C3; formed C3–H4; ΔE = 101 kJ/mol

C=NC1P[CH2:1]C(=[O:2])C1=O → C=NC1P[CH:1]=C([OH:2])C1=O ([1,3] hydrogen shift): broken C1–H3; formed O2–H3; ΔE = -13 kJ/mol


CC([O:3][PH:1][CH3:2])=[O:4] → CC(=[O:3])[OH:4].[PH:1]=[CH2:2] (loss of acetic acid): broken P1–O3, C2–H5; formed O4–H5; ΔE = 138 kJ/mol

C[PH:1]O[C:2](C)=[O:3] → C[P:1]1O[C:2]1(C)[OH:3] (rearrangement): broken P1–H4; formed P1–C2, O3–H4; ΔE = 105 kJ/mol

CP[O:1][C:2](=O)[CH3:3] → CP[OH:1].O=[C:2]=[CH2:3] (loss of ketene): broken O1–C2, C3–H4; formed O1–H4; ΔE = 153 kJ/mol

CPOC([CH3:1])=[O:2] → CPOC(=[CH2:1])[OH:2] ([1,3] hydrogen shift): broken C1–H3; formed O2–H3; ΔE = 108 kJ/mol

C[PH:1][O:2][C:3](=O)[CH3:4] → C[PH:1][CH3:4].O=[C:3]=[O:2] (loss of carbon dioxide): broken P1–O2, C3–C4; formed P1–C4; ΔE = -1 kJ/mol

C[PH:1][O:2][C:3](C)=O → C[CH:3]=O.C[P:1]=[O:2] (loss of acetaldehyde): broken P1–H4, O2–C3; formed C3–H4; ΔE = 122 kJ/mol